Addition, calculated (electronic energies, gas phase; relative to separate molecules; closed-shell steps only; ±3 kJ/mol)

(reaction energy; kJ/mol)
- BO.C#CCC(=O)C=C → C#CCC(=O)C(C)BO: -149
- CC(=O)/C=C/Oc1ccccc1.Cl → CC(=O)CC(Cl)Oc1ccccc1: -70
- BO.CC(=O)/C=C/C(F)F → BOC(/C=C(/C)O)C(F)F: -30
- C=COC.CC(=O)/C=C/CCO → CO[C@@H](C)[C@@H](/C=C/CO)C(C)=O: -69
- C=CC(=O)CC.F → CCC(=O)CCF: -50
- C=CC(=O)CC.c1ccncc1 → C/C=C(/CC)Oc1ccccn1: -51